Computed reactions and their energies (gas phase, electronic energies; reactants and products apart; closed-shell steps only; machine-learned potential, ±0.8 kcal/mol)

C#[N+][O-].CC(=O)NCN
1. CC(=O)NCN/C=N\O; reaction energy -36 kcal/mol
2. CC1(NCN)OC=NO1; reaction energy -22 kcal/mol
3. [CH]N(O)NCNC(C)=O; reaction energy 32 kcal/mol
C#[N+][O-].CC(=O)CCC(N)=O
1. CC(=O)CCC(=N)O/C=N\O; reaction energy -11 kcal/mol
2. C#N.CC(=O)OCCC(N)=O; reaction energy -58 kcal/mol
C#[N+][O-].CC(=O)N[Si](C)(C)C
1. CC1(N[Si](C)(C)C)OC=NO1; reaction energy -23 kcal/mol
2. CC(=O)N[Si](C)(C)C.[C-]#[N+]O; reaction energy 15 kcal/mol
C#[N+][O-].CC(N)=O
1. CC(=O)N/C=N\O; reaction energy -27 kcal/mol
2. CC(N)=O.[C-]#[N+]O; reaction energy 15 kcal/mol
CC(=O)NB(O)O.c1ccoc1
1. C[C@]1(NB(O)O)O[C@H]2C=C[C@@H]1O2; reaction energy 24 kcal/mol
2. C=C(NB(O)O)OC1C=COC1; reaction energy 27 kcal/mol
3. O=C(CC1C=CCO1)NB(O)O; reaction energy -5 kcal/mol
4. CC(=O)N(B(O)O)C1C=COC1; reaction energy 5 kcal/mol
5. CC(=O)N(B(O)O)C1CC=CO1; reaction energy 1 kcal/mol
CC(=O)NO.c1ccoc1
1. C/C(=N/O)OC1C=COC1; reaction energy 11 kcal/mol
2. C/C(=N/O)OC1CC=CO1; reaction energy 6 kcal/mol
3. CC(=O)NOC1C=COC1; reaction energy 3 kcal/mol
4. CC(=O)N(O)C1C=CCO1; reaction energy -5 kcal/mol
5. C=C(NO)OC1C=COC1; reaction energy 28 kcal/mol
6. CC(=O)N(O)C1CC=CO1; reaction energy -7 kcal/mol
NC(=O)CC(=O)O.c1ccoc1
1. NC(=O)C[C@]1(O)O[C@@H]2C=C[C@H]1O2; reaction energy 17 kcal/mol
2. NC(=O)CC(=O)OC1CC=CO1; reaction energy -2 kcal/mol
3. NC(=O)CC(=O)OC1C=COC1; reaction energy 1 kcal/mol
4. NC(=O)CC(=O)OC1C=CCO1; reaction energy 1 kcal/mol
5. N[C@]1(CC(=O)O)O[C@@H]2C=C[C@H]1O2; reaction energy 18 kcal/mol
6. N/C(=C\C(=O)O)OC1C=COC1; reaction energy 13 kcal/mol
7. N/C(=C\C(=O)O)OC1CC=CO1; reaction energy 8 kcal/mol
8. N=C(CC(=O)O)OC1CC=CO1; reaction energy 11 kcal/mol
9. O=C(O)CC(=O)NC1C=CCO1; reaction energy 2 kcal/mol
CC(=O)NCl.c1ccoc1
1. C/C(=N/Cl)OC1C=COC1; reaction energy 10 kcal/mol
2. C/C(=N/Cl)OC1CC=CO1; reaction energy 3 kcal/mol
3. CC(=O)N(Cl)C1C=COC1; reaction energy -3 kcal/mol
4. CC(=O)N(Cl)C1CC=CO1; reaction energy -6 kcal/mol
5. O=C(CC1C=CCO1)NCl; reaction energy -6 kcal/mol